Calculated reactions, lowest barriers found (gas phase, no zero-point energy; products apart; closed-shell steps only)

Reactions of NCOC1C=C1
→ [CH-]1[C@H]2OC[NH2+][C@@H]12: barrier 37.5 ± 0.4 kcal/mol; ΔE 36.7 ± 0.4 kcal/mol
→ C1=CC1.NC=O: barrier 41.6 ± 0.5 kcal/mol; ΔE -6.0 ± 0.4 kcal/mol
→ C=CC=O.C=N: barrier 44.9 ± 0.4 kcal/mol; ΔE -23.1 ± 0.4 kcal/mol
→ C=N.OC1C=C1: barrier 57.5 ± 0.4 kcal/mol; ΔE 18.3 ± 0.4 kcal/mol
Reactions of CCC/C(O)=C(\C)CC
→ C.C=C(C)C(=O)CCC: barrier 65.5 ± 0.4 kcal/mol; ΔE 6.7 ± 0.4 kcal/mol
→ CCC.CCC(C)=C=O: barrier 90.2 ± 0.4 kcal/mol; ΔE 18.0 ± 0.4 kcal/mol
Reactions of C=C[C@](O)(CC)[C@@H](C)N
→ C/C=C(\O)CC.CC=N: barrier 53.8 ± 0.6 kcal/mol; ΔE 15.5 ± 0.6 kcal/mol
→ C/C=C(\O)C(C)N.C=C: barrier 58.8 ± 0.6 kcal/mol; ΔE 21.2 ± 0.6 kcal/mol
→ C/C=C(\O)CC.C=CN: barrier 59.4 ± 0.6 kcal/mol; ΔE 18.5 ± 0.6 kcal/mol
→ CC[C@H](C)C(=O)[C@@H](C)N: barrier 71.9 ± 0.6 kcal/mol; ΔE -11.8 ± 0.6 kcal/mol
→ CCC1(O)[C@@H](C)N[C@@H]1C: barrier 74.2 ± 0.6 kcal/mol; ΔE 5.8 ± 0.6 kcal/mol
→ C=C/C(CC)=C(\C)N.O: barrier 79.3 ± 0.6 kcal/mol; ΔE 6.9 ± 0.6 kcal/mol
→ C=C=C(CC)C(C)N.O: barrier 84.5 ± 0.6 kcal/mol; ΔE 26.5 ± 0.6 kcal/mol
→ C=CC(=O)C(C)N.CC: barrier 90.2 ± 0.6 kcal/mol; ΔE 10.6 ± 0.6 kcal/mol
→ C=CC(=O)CC.CCN: barrier 93.4 ± 0.7 kcal/mol; ΔE 12.5 ± 0.6 kcal/mol
Reactions of CC1=CC(F)C1
→ C=C(C)/C=C/F: barrier 32.4 ± 0.5 kcal/mol; ΔE -7.0 ± 0.4 kcal/mol
→ C=C1C=CC1.F: barrier 61.0 ± 0.4 kcal/mol; ΔE 17.0 ± 0.4 kcal/mol
→ CC1=CC=C1.F: barrier 75.4 ± 0.4 kcal/mol; ΔE 49.9 ± 0.4 kcal/mol
Reactions of CO[C@H](C)[C@H](C)NS
→ COC(C)C(C)=N.S: barrier 67.5 ± 2.1 kcal/mol; ΔE 1.0 ± 0.6 kcal/mol
→ C=CC(C)NS.CO: barrier 71.0 ± 0.6 kcal/mol; ΔE 18.6 ± 0.6 kcal/mol
→ C.COC(C)/C=N/S: barrier 88.3 ± 2.1 kcal/mol; ΔE 15.6 ± 0.6 kcal/mol
→ CCC(C)(NS)OC: barrier 101.9 ± 0.6 kcal/mol; ΔE -4.2 ± 0.6 kcal/mol
Reactions of C=C(/N=C\C)NC
→ C=C/N=C(\C)NC: barrier 35.3 ± 0.5 kcal/mol; ΔE -8.6 ± 0.5 kcal/mol
→ CNC1=NC(C)C1: barrier 37.5 ± 0.5 kcal/mol; ΔE -3.4 ± 0.5 kcal/mol
→ C=C[N-]C(=C)[NH2+]C: barrier 44.1 ± 0.5 kcal/mol; ΔE 37.4 ± 0.5 kcal/mol
→ C/C=N\C(C)=N/C: barrier 57.7 ± 0.5 kcal/mol; ΔE -6.5 ± 0.5 kcal/mol